Computed barriers and reaction energies (gas phase, electronic energies; closed-shell steps only)

CCCC[CH:2]=C=C=C[CH3:1]>>CCCC[CH2:2]C#CC=[CH2:1]
broken C1–H3; formed C2–H3
barrier 64.4 ± 0.4 kcal/mol, ΔE = -8.1 ± 0.4 kcal/mol

CC[CH2:3]C[CH:2]=C=C=[CH:1]C>>CC[C@H:3]1C[C@@H:2]1C#C[CH2:1]C
broken C3–H4; formed C1–H4, C2–C3
barrier 76.7 ± 0.4 kcal/mol, ΔE = -3.0 ± 0.4 kcal/mol


C[CH:1]1C(=[C:4]=S)[C:3]2=C(C2)[O:2]1>>C/[CH:1]=C1/[C:3]2(CC2=[O:2])[C:4]1=S
broken C1–O2; formed C3–C4
barrier 22.7 ± 0.7 kcal/mol, ΔE = -13.6 ± 0.7 kcal/mol

C[CH:1]1C(=[C:4]=S)C2=C([O:2]1)[CH2:3]2>>C/[CH:1]=C(\C1=[CH:3]C1=[O:2])[CH:4]=S
broken C1–O2, C3–H5; formed C4–H5
barrier 69.8 ± 0.9 kcal/mol, ΔE = -45.8 ± 0.7 kcal/mol